Computed reactions, easiest found (electronic energies, gas phase; reactants and products apart; closed-shell steps only; from a machine-learned potential)

product, barrier, reaction energy (eV)

Reactions of C=N[C@H]1CCCO[C@H]1OCC
C=C.C=N[C@H]1CCCO[C@H]1O	3.07 ± 0.03	0.73 ± 0.03
C=NC(CCC)C(=O)OCC	4.08 ± 0.09	-0.65 ± 0.03

Reactions of C#CCP.CN(C)C(O)F
CN(C)C(F)O/C=C/CP	2.43 ± 0.03	-1.20 ± 0.03
C=C(CP)OC(F)N(C)C	2.50 ± 0.03	-1.35 ± 0.03

Reactions of C=C(C)N1NO1.CC(Cl)C#CN
CC(Cl)=C=C(N)CC(C)N1NO1	1.21 ± 0.04	-1.35 ± 0.04
C=C(C/C(=C/N)C(C)Cl)N1NO1	1.38 ± 0.04	-1.74 ± 0.04

Reactions of C/C(=C/C#CN)CO
C/C(C=C=CN)=C\O	1.82 ± 0.02	-0.25 ± 0.02
CC1=C/C(=C\N)OC1	2.40 ± 0.02	-1.18 ± 0.02
CC1(C=C=CN)CO1	2.57 ± 0.03	0.41 ± 0.02
C=C(C)C=C=C(N)O	2.70 ± 0.02	-0.34 ± 0.02
C/C(=C/C=C=N)CO	3.13 ± 0.02	-0.41 ± 0.02
CC1C=C=C(N)OC1	3.22 ± 0.03	0.14 ± 0.02

Reactions of C#C[C@H](O)[C@]1(F)C/C1=C\N
NC(C=C=CO)C1=C(F)C1	2.29 ± 0.03	0.99 ± 0.03
C#CC=O.NCC1=C(F)C1	3.04 ± 0.03	1.80 ± 0.03
C#C.N/C=C1\CC1(F)C=O	3.29 ± 0.03	0.68 ± 0.03
C=C1O[C@@H]1[C@]1(F)C/C1=C\N	3.33 ± 0.03	0.10 ± 0.03
C#C[C@@H]1O[C@@]2(CN)C[C@@]12F	3.53 ± 0.03	0.39 ± 0.03

Reactions of Br[C@H]1O[C@H]2CCN(C2)O1
O[C@@H](Br)O[C@H]1CC=NC1	2.16 ± 0.03	-1.53 ± 0.03

Reactions of CC1(C)C[C@H]2C[C@]1(C)CO2
CC1(C)CC=CC1(C)CO	3.56 ± 0.02	0.23 ± 0.02
C=C1COC(CC(C)C)C1	4.42 ± 0.02	0.58 ± 0.02
C=C(C)[C@@]1(C)CO[C@@H](C)C1	4.53 ± 0.02	0.49 ± 0.02

Reactions of CC(C)(C)N=C=C=O
C=C(C)C.N#CC=O	1.07 ± 0.03	-0.56 ± 0.02
CC([O-])=C=[N+]=C(C)C	2.25 ± 0.02	-0.31 ± 0.02